Computed reactions, easiest found (gas phase, electronic energies; reactants and products apart; closed-shell steps only; from a machine-learned potential, ±0.8 kcal/mol)

From CC(=O)NCO.O=COO

| product | barrier (kcal/mol) | reaction energy (kcal/mol) |
|---|---|---|
| C/C(=N/CO)OC(O)OO | 53 | +19 |

From O=COO.OCc1cccs1

| product | barrier (kcal/mol) | reaction energy (kcal/mol) |
|---|---|---|
| O=C(/C=C\C=S)CO.O=CO | 20 | -40 |
| O=CO.OCC1=C[C@H]2O[C@H]2S1 | 24 | -31 |

From COC(=O)CO.Oc1ccccc1

| product | barrier (kcal/mol) | reaction energy (kcal/mol) |
|---|---|---|
| CO[C@](O)(CO)[C@H]1C=CC=CC1=O | 36 | +17 |

From C=P.OCc1ccc(F)cc1

| product | barrier (kcal/mol) | reaction energy (kcal/mol) |
|---|---|---|
| OC[C@@]12C=C[C@@](F)(C=C1)CP2 | 17 | -10 |
| OC[C@@]12C=C[C@@](F)(C=C1)PC2 | 20 | -5 |
| CPC1C=C(F)C=C/C1=C\O | 27 | -4 |
| Fc1ccc(COCP)cc1 | 37 | -14 |
| C=P[C@@]1(CO)C=C[C@H](F)C=C1 | 47 | +8 |